Computed activation energies (gas phase, electronic energies; relative to separate molecules; closed-shell steps only; ±3 kJ/mol)

[N+](#[CH:3])[O-:4].c1ccc(CC[N:2]=[CH2:1])cc1 → c1ccc(CC[N:2]2[CH2:1][O:4]N=[CH:3]2)cc1 ([3+2] cycloaddition): formed C1–O4, N2–C3; barrier 50 kJ/mol

* * *

FC(F)(F)/C=N/[CH2:1][CH:2](F)[F:3] → FC(F)(F)/C=N/[CH:1]=[CH:2]/F.[FH:3] (loss of hydrogen fluoride): broken C1–H4, C2–F3; formed F3–H4; barrier 284 kJ/mol

FC(F)C/N=[CH:1]/[C:2](F)(F)[F:3] → FC(F)CN=[C:1]=[C:2](F)F.[FH:3] (loss of hydrogen fluoride): broken C1–H4, C2–F3; formed F3–H4; barrier 373 kJ/mol

FC(F)(F)/C=N/[CH2:1][CH:2](F)[F:3] → FC(F)(F)/C=N/[CH:1]([CH2:2]F)[F:3] (rearrangement): broken C1–H4, C2–F3; formed C1–F3, C2–H4; barrier 406 kJ/mol

FC(F)[CH2:1]/N=C/[C:2](F)(F)[F:3] → FC(F)/[CH:1]=N/C=[C:2](F)F.[FH:3] (loss of hydrogen fluoride): broken C1–H4, C2–F3; formed F3–H4; barrier 413 kJ/mol

FC(F)[CH2:1]/N=C/[C:2](F)(F)[F:3] → FC(F)/[CH:1]=N\C=[C:2](F)F.[FH:3] (loss of hydrogen fluoride): broken C1–H4, C2–F3; formed F3–H4; barrier 420 kJ/mol

* * *

C[Si:2](C)(/C=N\[CH3:1])[CH3:3] → C[Si:2](C)=CN=[CH2:1].[CH4:3] (loss of methane): broken C1–H4, Si2–C3; formed C3–H4; barrier 330 kJ/mol